Loss of hydrogen chloride, calculated (gas phase, electronic energies; products apart; closed-shell steps only; ±3 kJ/mol)

(barrier, reaction energy; kJ/mol)
B/C(C#CC)=C(\Cl)C(C)P | BC(=C=C(C)P)C#CC.Cl | 297 | 112
C/C=C/C(CC)CCl | C=C(/C=C/C)CC.Cl | 242 | 57
O=C1C(=O)[C@H](Cl)CO[C@@H]1O | Cl.O=C1C=COC(O)C1=O | 248 | 24
CC(O)C1(Cl)COC1 | CC(O)=C1COC1.Cl | 265 | 80
CO[C@](O)(CN)[C@](C)(N)Cl | COC(O)(CN)C(C)=N.Cl | 69 | 65
N=C(Cl)C1ONCC1=O | Cl.N#CC1ONCC1=O | 200 | 44
S[C@H]1C[C@@](S)(Cl)S1 | Cl.S=C1CC(S)S1 | 140 | 14
O=[N+]([O-])CS(=O)(=O)Cl | Cl.O=[N+]([O-])C=S(=O)=O | 250 | 156
CC(C)C(C)(Cl)[SiH2]CN | C/C(=[SiH]\CN)C(C)C.Cl | 281 | 159
CC(C)C(C)(Cl)[SiH2]CN | C/C(=[SiH]/CN)C(C)C.Cl | 275 | 160